Computed activation energies (electronic energies, gas phase; ±0.6 kcal/mol)

# C=C1[C@H]2/C(=N/CN)[C@@H]12

| product | barrier (kcal/mol) |
|---|---|
| C=C1C=C(/N=C\N)C1 | 42 |
| C=C1C2=C([N-]C[NH3+])C12 | 45 |
| C=C=CC=C=NCN | 52 |
| C=C1[C@H]2C(=N)[C@@H]12.C=N | 65 |
| CC1=C2/C(=N/CN)C12 | 85 |